Calculated reaction path (electronic energies, gas phase; ±0.5 kcal/mol)

CC(F)(CN)CN → C=C(CN)CN.F (loss of hydrogen fluoride)

Reactant (Å):
C -0.39 -1.50 -0.91
C 0.15 -0.31 -0.15
F 1.30 -0.74 0.55
C -0.82 0.22 0.89
N -1.12 -0.83 1.87
C 0.62 0.78 -1.10
N 1.28 1.86 -0.38
H 0.40 -1.93 -1.53
H -0.74 -2.26 -0.21
H -1.22 -1.20 -1.54
H -1.74 0.49 0.39
H -0.39 1.12 1.32
H -0.28 -1.05 2.39
H -1.79 -0.48 2.54
H -0.25 1.18 -1.62
H 1.26 0.30 -1.86
H 2.11 1.50 0.07
H 1.57 2.58 -1.02

Transition state (Å), 53.7 kcal/mol above it:
C -0.44 -1.44 -0.92
C -0.28 -0.16 -0.37
F 1.61 -0.75 0.38
C -0.82 0.17 0.99
N -0.91 -1.01 1.81
C 0.29 0.94 -1.20
N 1.07 1.87 -0.42
H 0.67 -1.52 -0.38
H -1.11 -2.12 -0.41
H -0.29 -1.54 -1.99
H -1.83 0.56 0.79
H -0.23 0.99 1.40
H 0.03 -1.32 2.02
H -1.36 -0.78 2.69
H -0.58 1.46 -1.63
H 0.82 0.47 -2.03
H 1.83 1.34 -0.01
H 1.45 2.59 -1.01

Product (Å), at 12.9 kcal/mol:
C -0.35 -1.43 -0.87
C -0.41 -0.17 -0.43
F 2.32 -1.09 0.54
C -1.00 0.20 0.91
N -1.26 -0.96 1.75
C 0.11 0.98 -1.26
N 1.13 1.73 -0.54
H 1.48 -1.18 0.13
H -0.76 -2.24 -0.28
H 0.07 -1.66 -1.84
H -1.95 0.71 0.72
H -0.34 0.95 1.37
H -0.39 -1.33 2.11
H -1.80 -0.69 2.55
H -0.72 1.66 -1.46
H 0.44 0.58 -2.23
H 1.95 1.15 -0.38
H 1.43 2.52 -1.08

Bond lengths, start to saddle to product (Å; atoms in order): C1-H8 1.09, 1.24, 2.10; C2-F3 1.42, 2.12, 3.03; F3-H8 2.56, 1.43, 0.93